Calculated reactions, lowest barriers found (gas phase, electronic energies; relative to separate molecules; machine-learned potential, ±1.1 kcal/mol)

reaction, barrier, reaction energy (kcal/mol)
O=P(O)(O)OCOC(F)(F)F.c1ccoc1 >> O=P(O)(OCOC(F)(F)F)OC1C=COC1  29  +2
O=P(O)(O)OCOC(F)(F)F.c1ccoc1 >> O[PH](O)(OCOC(F)(F)F)Oc1ccco1  94  +35